Calculated reactions, lowest barriers found (gas phase, no zero-point energy; reactants and products apart; closed-shell steps only)

reaction, reaction energy, barrier (kJ/mol)
CP/C=C1/CO1.PCC1C=C1 -> C/P=C\[C@@]1([C@H]2C[C@H]2CP)CO1 | -249 ± 3 | 80 ± 3
CP/C=C1/CO1.PCC1C=C1 -> CP[C@H]([C@@H]1C=C1CP)[C@H]1CO1 | -143 ± 3 | 126 ± 3
C/C(N)=C/N1C=NO1 -> C/C(N)=C/N=C/N=O | -128 ± 9 | 18 ± 2
C/C(N)=C/N1C=NO1 -> CC(=N)/C=N\C=N/O | -150 ± 2 | 31 ± 2
CN[C@@]1(/C=C/O)[C@H]2C[C@]21C -> C/N=C(\C=C\O)[C@H]1C[C@@H]1C | -106 ± 3 | 177 ± 3
CN[C@@]1(/C=C/O)[C@H]2C[C@]21C -> C=C/C(C)=C(/C=C/O)NC | -115 ± 3 | 179 ± 3
CN[C@@]1(/C=C/O)[C@H]2C[C@]21C -> C=C(C)/C=C(\C=C\O)NC | -121 ± 3 | 184 ± 3
CN[C@@]1(/C=C/O)[C@H]2C[C@]21C -> C=C1CC1/C(=C\CO)NC | -21 ± 3 | 210 ± 3
CC(C)C(O)(F)CN=O -> C=NO.CC(C)C(=O)F | -34 ± 3 | 130 ± 3
CC(C)C(O)(F)CN=O -> CC(C)C(=O)/C=N\O.F | -12 ± 3 | 188 ± 3
CC(C)C(O)(F)CN=O -> CC(C)C(=O)CN=O.F | +51 ± 3 | 191 ± 3
CC(C)C(O)(F)CN=O -> CC(C)=C(O)CN=O.F | +82 ± 3 | 231 ± 3
CC(C)C(O)(F)CN=O -> CC(C)C(O)(F)/C=N/O | -63 ± 3 | 267 ± 3
CC(C)C(O)(F)CN=O -> CC(C)C(O)(F)/C=N\O | -51 ± 3 | 278 ± 3
CC(C)C(O)(F)CN=O -> CC(C)=C(F)CN=O.O | +91 ± 3 | 342 ± 3
C/C=C(/C)C1CN(N)CN1 -> C/C=C(/C)C1CN=CN1.N | -95 ± 3 | 272 ± 9
C/C=C(/C)C1CN(N)CN1 -> [CH2-][NH2+]C(CN=N)/C(C)=C\C | +284 ± 3 | 305 ± 3
O=P(O)(O)OCC(O)C(F)(F)F -> OP1(O)(O)OCC(C(F)(F)F)O1 | +35 ± 4 | 91 ± 4
O=P(O)(O)OCC(O)C(F)(F)F -> C=C(O)C(F)(F)F.O=P(O)(O)O | +66 ± 4 | 214 ± 4
O=P(O)(O)OCC(O)C(F)(F)F -> O.O=P1(O)OCC(C(F)(F)F)O1 | +57 ± 4 | 245 ± 4
O=P(O)(O)OCC(O)C(F)(F)F -> O.O=P(O)(O)O/C=C/C(F)(F)F | +69 ± 4 | 340 ± 4
O=P(O)(O)OCC(O)C(F)(F)F -> OC1COP(O)(O)(F)OC1(F)F | +11 ± 4 | 346 ± 4
CN1O/C1=N/N.OC1C=C1CF -> CN1O[C@@]1(N=N)[C@@]1(CF)C[C@@H]1O | -202 ± 4 | 69 ± 4
CCN(C)C(=N)O -> CCN(C)C(N)=O | -62 ± 2 | 127 ± 2
CCN(C)C(=N)O -> C/N=C(/N)O.C=C | +99 ± 2 | 249 ± 2
CCN(C)C(=N)O -> C/N=C(\N)O.C=C | +88 ± 2 | 274 ± 2
CCN(C)C(=N)O -> CCN/C(O)=N/C | +11 ± 2 | 338 ± 2
CCN(C)C(=N)O -> C=C.CNC(=N)O | +86 ± 2 | 341 ± 2
CC1C(N)=C1N(N)O -> CC1C(=N)/C1=N\N.O | -118 ± 2 | 93 ± 2
CC1C(N)=C1N(N)O -> C[C@@H]1/C(=N/N)[C@@]1(N)O | -197 ± 3 | 122 ± 2
CC1C(N)=C1N(N)O -> CC1C(N)=C1N=N.O | -89 ± 2 | 124 ± 2
CC1C(N)=C1N(N)O -> CC1C(N)=C1N=O.N | -7 ± 2 | 180 ± 2
CC1=C(C)ON1.CC1CC1=N -> CC1=NO[C@@]1(C)N[C@H]1C[C@@H]1C | -193 ± 3 | 107 ± 3
CC1=C(C)ON1.CC1CC1=N -> C[C@@H]1C/C1=N/[C@@]1(C)ON[C@@H]1C | -110 ± 3 | 196 ± 3
C=C(O)C(C)N.C=NCP(C)C -> C/C(N)=C(/O)CCNCP(C)C | -82 ± 4 | 131 ± 4
C=C(O)C(C)N.C=NCP(C)C -> C[C@@H](N)[C@H](O)CC/N=C\P(C)C | -88 ± 4 | 153 ± 4
C#CC(C=C)=C(C)C -> C#C/C(=C/C)C(=C)C | +13 ± 1 | 171 ± 1
C#CC(C=C)=C(C)C -> C#CC1=CCC1(C)C | +35 ± 1 | 195 ± 1
C#CC(C=C)=C(C)C -> C#C.C=C=C=C(C)C | +211 ± 1 | 340 ± 1